Calculated reactions, lowest barriers found (electronic energies, gas phase; products apart; ±0.02 eV)

Reactions of COCC=C=CCl

| product | barrier (eV) | reaction energy (eV) |
|---|---|---|
| C=C/C=C\Cl.C=O | 1.88 | -0.35 |
| C=C/C=C/Cl.C=O | 1.88 | -0.34 |
| C#C/C=C/OC.Cl | 2.51 | +0.38 |
| C#C/C=C\OC.Cl | 2.54 | +0.46 |
| C=C/C(=C/Cl)OC | 2.83 | -0.78 |
| C=CC#CCl.CO | 2.97 | +0.84 |
| COC(Cl)C1=CC1 | 3.27 | +0.63 |